[R]C=CC=O with hydrogen fluoride (addition): computed barriers for 12 substituents R (electronic energies, gas phase; relative to separate molecules; lowest routes found; machine-learned potential, ±0.6 kcal/mol)

R = methylthio: CS/C=C/C=O.F → CSC(F)CC=O

| R | barrier (kcal/mol) | reaction energy (kcal/mol) |
|---|---|---|
| hydroxy | 40.4 | -14.6 |
| acetyl | 50.4 | -10.3 |
| acetoxy | 43.6 | -14.3 |
| 2-hydroxyethyl | 47.6 | -10.5 |
| cyano | 54.6 | -6.1 |
| fluoro | 45.6 | -17.9 |
| dimethylphosphino | 43.7 | -7.1 |
| cyclopropyl | 44.0 | -10.0 |
| difluoromethyl | 50.3 | -10.9 |
| oxiranyl | 47.5 | -8.3 |
| methylthio | 44.2 | -5.8 |
| H | 48.5 | -10.1 |